Calculated reactions, lowest barriers found (gas phase, no zero-point energy; products apart)

Start: CC(C)(C=O)/C=C\F

| product | reaction energy (kcal/mol) | barrier (kcal/mol) | kind |
|---|---|---|---|
| CC(C)=CCF.[C-]#[O+] | -1.5 ± 0.6 | 49.4 ± 0.6 | loss of carbon monoxide |
| CC(C)=CC(F)C=O | -1.0 ± 0.6 | 55.8 ± 0.6 | [1,3] shift of a group |
| CC1(C)[C@@H]2[C@H](F)O[C@@H]21 | 21.7 ± 0.6 | 65.4 ± 2.1 |  |
| CC1=C[C@@H](F)O[C@H]1C | -14.3 ± 0.6 | 66.4 ± 0.6 |  |
| C=C(C)/C=C\F.C=O | 27.0 ± 0.6 | 76.6 ± 0.6 | loss of formaldehyde |

---

Start: CNCCC(N)=O

| product | reaction energy (kcal/mol) | barrier (kcal/mol) | kind |
|---|---|---|---|
| CNCCC(=N)O | 12.2 ± 0.5 | 47.7 ± 0.5 | [1,3] hydrogen shift |
| N.O=C1CCNC1 | 17.5 ± 0.5 | 84.1 ± 0.5 | loss of ammonia |
| CCNC.N=C=O | 17.4 ± 0.5 | 88.0 ± 0.5 | loss of isocyanic acid |
| C=NC.CC(N)=O | 19.9 ± 0.5 | 102.5 ± 0.6 |  |

---

Start: CCC(C)(O)C(C)(C=S)C=S

| product | reaction energy (kcal/mol) | barrier (kcal/mol) | kind |
|---|---|---|---|
| C/C(C=S)=C/S.C/C=C(\C)O | 12.3 ± 0.8 | 33.8 ± 0.8 |  |
| CC[C@@]1(C)O[C@@H](S)[C@]1(C)C=S | 3.8 ± 0.8 | 40.6 ± 0.8 |  |
| C=C(CC)C(C)(C=S)C=S.O | 15.1 ± 0.8 | 68.6 ± 0.8 | loss of water |
| C=C(C=S)C(C)(O)CC.C=S | 23.5 ± 0.8 | 69.7 ± 2.1 |  |
| CC[C@@]1(C)OSC[C@]1(C)C=S | -2.3 ± 0.8 | 74.9 ± 0.8 |  |
| C.CCC(=O)C(C)(C=S)C=S | 7.5 ± 0.8 | 85.2 ± 0.8 | loss of methane |
| CC.CC(=O)C(C)(C=S)C=S | 10.1 ± 0.8 | 85.7 ± 0.8 | loss of ethane |

---

Start: C[C@@]12C[C@]1(N)CNC2=O

| product | reaction energy (kcal/mol) | barrier (kcal/mol) | kind |
|---|---|---|---|
| C[C@@]12C[C@]1(N)CN=C2O | 12.2 ± 0.6 | 51.3 ± 0.6 | [1,3] hydrogen shift |
| CC1=C(O)NCC(=N)C1 | 11.0 ± 0.6 | 79.8 ± 0.6 |  |
| CC1=C(O)NC=C(N)C1 | 11.6 ± 0.6 | 83.3 ± 0.6 |  |
| CC1(C)C(=N)CNC1=O | -11.5 ± 0.6 | 85.6 ± 0.6 |  |
| C[C@@H]1C[C@]2(N)CN2C1=O | 15.4 ± 0.6 | 95.5 ± 0.7 |  |
| C[C@@]1(C=O)C[C@]1(N)C=N | 28.3 ± 0.6 | 102.7 ± 0.6 |  |
| CNC(=O)C1(C)CC1=N | 27.0 ± 0.6 | 108.3 ± 0.6 |  |